Addition, calculated barrier (gas phase, no zero-point energy; relative to separate molecules; closed-shell steps only; from a machine-learned potential, ±0.7 kcal/mol)

barrier in kcal/mol
C#CCl.CN(C)C>>[CH-]=C(Cl)[N+](C)(C)C  21.1
C#CC(=C)C.C=P>>C=P/C=C/C(=C)C  26.6
C#CS.c1ccncc1>>S=C=CC1CC=CC=N1  34.0
C#CC(=O)O.Nc1ccccc1>>C=C(C(=O)O)C1C=CC=CC1=N  35.1
BO.C#Cc1ccncc1>>BOC1C=C(C#C)C=CN1  36.1
BC.C#Cc1ccc(Cl)cc1>>C#CC1=CCC(Cl)=CC1BC  40.8
C#CCOC.C=CC(=C)OC>>C=CC(C)(C=C=COC)OC  43.9
C#CC#CC.C=[N+]=[N-]>>C#CC(=C=C)[N+](=C)[NH-]  46.0
C#CCC#N.c1c[nH]cn1>>C#CCC(=N)n1ccnc1  59.4
C#CS(C)(=O)=O.c1ccoc1>>C#CS(=C)(=O)OC1CC=CO1  65.3